[R]CN=C ([1,3] hydrogen shift): computed barriers against R (gas phase, no zero-point energy; closed-shell steps only; lowest routes found)

R = bromo: C=NCBr → C/N=C/Br

barrier, kJ/mol
C=NCN(C)C → C/N=C/N(C)C: 294 ± 2
C=NCO → C/N=C/O: 305 ± 1
C=NCOC → C/N=C/OC: 307 ± 2
C=NCOC(F)(F)F → C/N=C/OC(F)(F)F: 325 ± 3
C=NCCl → C/N=C/Cl: 334 ± 1
C=NCC(C)(C)C → C/N=C/C(C)(C)C: 335 ± 2
C=NCBr → C/N=C/Br: 337 ± 1